Computed reactions, easiest found (gas phase, electronic energies; products apart; from a machine-learned potential)

Reactant: C=C(S)CC(N)C(=O)NC
Product: C=C(C)S.CNC(=O)C=N
Barrier: 47.4 ± 0.7 kcal/mol
Reaction energy: 19.8 ± 0.7 kcal/mol

Reactant: C=C(S)CC(N)C(=O)NC
Product: C=C(S)CC(N)/C(O)=N\C
Barrier: 50.4 ± 0.7 kcal/mol
Reaction energy: 18.1 ± 0.7 kcal/mol

Reactant: C=C(S)CC(N)C(=O)NC
Product: CN1C(=O)[C@@H](N)C[C@]1(C)S
Barrier: 63.1 ± 0.7 kcal/mol
Reaction energy: -16.5 ± 0.7 kcal/mol

Reactant: C=C(S)CC(N)C(=O)NC
Product: CN[C@@H]1OCC(=S)C[C@@H]1N
Barrier: 74.2 ± 0.7 kcal/mol
Reaction energy: 16.2 ± 0.7 kcal/mol

Reactant: C=C(S)CC(N)C(=O)NC
Product: C=C(S)C/C(N)=C(/[O-])[NH2+]C
Barrier: 78.3 ± 0.7 kcal/mol
Reaction energy: 41.6 ± 0.7 kcal/mol

Reactant: C=C(S)CC(N)C(=O)NC
Product: C=C=S.CNC(=O)C(C)N
Barrier: 79.1 ± 0.7 kcal/mol
Reaction energy: 23.9 ± 0.7 kcal/mol

Reactant: C=C(S)CC(N)C(=O)NC
Product: C=C(S)CCN.CN=C=O
Barrier: 89.4 ± 0.7 kcal/mol
Reaction energy: 22.0 ± 0.7 kcal/mol

Reactant: CO[C@@H]1OC(=O)[C@H](C)S1
Product: CC1SC1=O.COC=O
Barrier: 44.9 ± 0.6 kcal/mol
Reaction energy: 25.0 ± 0.6 kcal/mol

Reactant: [BH3-]C(C#[O+])Cc1ccco1
Product: BC(C=O)Cc1ccco1
Barrier: 9.0 ± 0.7 kcal/mol
Reaction energy: -15.7 ± 0.7 kcal/mol

Reactant: [BH3-]C(C#[O+])Cc1ccco1
Product: B[C@@H]1C[C@H]2OC=C[C@H]2C1=O
Barrier: 37.0 ± 0.7 kcal/mol
Reaction energy: -18.9 ± 0.7 kcal/mol

Reactant: [BH3-]C(C#[O+])Cc1ccco1
Product: [BH3-]C(=C)C#[O+].c1ccoc1
Barrier: 67.7 ± 0.7 kcal/mol
Reaction energy: 34.4 ± 0.7 kcal/mol

Reactant: [BH3-]C(C#[O+])Cc1ccco1
Product: B[C@@H]1C=C2OC=C[C@@H]2C1=O.[H][H]
Barrier: 74.6 ± 0.7 kcal/mol
Reaction energy: 24.7 ± 0.7 kcal/mol

Reactant: [BH3-]C(C#[O+])Cc1ccco1
Product: [BH3-][C@@H]1C=C2OC=C[C@H]2C1=[OH+]
Barrier: 124.8 ± 0.7 kcal/mol
Reaction energy: 23.3 ± 0.7 kcal/mol

Reactant: COC(O)/C(C)=N\C=O
Product: CO[C@@H]1O[C@@]1(C)/N=C\O
Barrier: 23.9 ± 0.6 kcal/mol
Reaction energy: 14.3 ± 0.6 kcal/mol

Reactant: COC(O)/C(C)=N\C=O
Product: CO/C(O)=C(C)\N=C/O
Barrier: 42.0 ± 0.6 kcal/mol
Reaction energy: 9.3 ± 0.6 kcal/mol

Reactant: COC(O)/C(C)=N\C=O
Product: C/C(C=O)=N/C=O.CO
Barrier: 46.5 ± 0.6 kcal/mol
Reaction energy: 18.5 ± 0.6 kcal/mol

Reactant: COC(O)/C(C)=N\C=O
Product: COC(OC=O)C(C)=N
Barrier: 78.5 ± 0.6 kcal/mol
Reaction energy: -3.7 ± 0.6 kcal/mol

Reactant: COOC1=C(C)C1
Product: COC1(C)CC1=O
Barrier: 9.5 ± 0.3 kcal/mol
Reaction energy: -75.3 ± 0.3 kcal/mol

Reactant: COOC1=C(C)C1
Product: COCC(C)=C=O
Barrier: 11.2 ± 2.0 kcal/mol
Reaction energy: -95.4 ± 0.3 kcal/mol

Reactant: COOC1=C(C)C1
Product: C=C(C)C(=O)OC
Barrier: 11.2 ± 2.0 kcal/mol
Reaction energy: -122.9 ± 0.3 kcal/mol

Reactant: CCC1(SC(O)=S)CCCC1
Product: CCC1(SC(=O)S)CCCC1
Barrier: 28.4 ± 0.8 kcal/mol
Reaction energy: -5.5 ± 0.8 kcal/mol

Reactant: CCC1(SC(O)=S)CCCC1
Product: CCC1(S)CCCC1.O=C=S
Barrier: 40.7 ± 0.8 kcal/mol
Reaction energy: -8.8 ± 0.8 kcal/mol

Reactant: CCC1(SC(O)=S)CCCC1
Product: CCC1=CCCC1.OC(=S)S
Barrier: 58.9 ± 0.8 kcal/mol
Reaction energy: 21.0 ± 0.8 kcal/mol

Reactant: CCC1(SC(O)=S)CCCC1
Product: CCC1(C(=S)SO)CCCC1
Barrier: 76.5 ± 0.8 kcal/mol
Reaction energy: 9.9 ± 0.8 kcal/mol